Isomers, calculated energies in kcal/mol (electronic energies, gas phase; best shapes found; machine-learned potential)

C#CN[Si]1(C)OCCCC1=C  0.0
C#CN[Si@@]1(C)O[C@H](C)CC1=C  0.2 ± 0.8
C=C(C)[Si@@]1(C)N=C=C[C@H](C)O1  3.4 ± 0.8
C#CN[Si](C)(OC=C)C(=C)C  16.4 ± 0.8

---

CCCOC(=O)C#N  0.0
N#CC1(O)CCCO1  2.2 ± 0.6
N#CC(=O)CCCO  8.9 ± 0.6
N#C/C(O)=C/CCO  15.3 ± 0.6
N#C/C(O)=C\CCO  15.6 ± 0.6

---

C=C1CCC[C@@H](O)[C@@H]1C  0.0
C/C=C(/C)CCCC=O  11.2 ± 0.4
C/C=C(\C)CCCC=O  11.4 ± 0.4
C=C(CC)CCCC=O  12.5 ± 0.4
C=C(CCC)C(C)C=O  12.6 ± 0.4
C=C[C@@H](O)[C@H](C)C(=C)C  22.3 ± 0.4

---

C/N=C(\C)N1N=CCS1  0.0
C=N/N=C(/C)N(C)C=S  1.0 ± 0.7
C/N=C(\C)N/N=C\C=S  5.6 ± 0.6
C=NN(C=S)/C(C)=N/C  7.7 ± 0.6
C/N=C(C)/N=N/CC=S  19.8 ± 0.6
CN/C(C)=N\N1CC1=S  20.4 ± 0.6
CC1=[N+]=NCC([S-])N1C  25.5 ± 0.7

---

C[C@@]1(O)CO[C@H](Cl)CS1  0.0
CS[C@@]1(C)CO[C@H](Cl)O1  3.0 ± 0.6
CSC(C)(C=O)OCCl  13.7 ± 0.6

---

C[C@@]1(N)CCC[C@H]1N  0.0
C=CC(N)C(C)(C)N  14.5 ± 0.6
C[C@@H]1NC(C)(C)[C@H]1N  17.8 ± 0.6
C[C@@H]1N[C@H]1C(C)(C)N  21.1 ± 0.6
C=[C-]C([NH3+])C(C)(C)N  78.4 ± 0.6

---

CC(O)(O)/N=C/C(=O)F  0.0
CC(O)(O)/N=C\C(=O)F  3.5 ± 0.6
CC(O)(O)[NH+]=C=C([O-])F  27.6 ± 0.6
CC(O)(O)N=C=C(O)F  40.6 ± 0.6

---

C=c1cc(C)c(=C)p1N  0.0
C=C1C=C(C)C(C)=P1=N  25.8 ± 0.6
C=C=C(C)/C=C1/CP1N  46.7 ± 0.6
CC1=C[C@@]23CC[C@@]12P3N  55.2 ± 0.7

---

CCSN1CNC(C)=N1  0.0
CCSC/N=N\C(C)=N  15.3 ± 0.6
[CH2-]/[NH+]=C(C)/N=N/SCC  31.0 ± 0.6

---

C=N/C(=C/O)NCN  0.0
C=NN(C)C(=N)CO  3.4 ± 0.6
CN1NCN/C1=C\O  12.3 ± 0.6
C=NN(C)/C(N)=C/O  14.3 ± 0.6
C=N/C(=C\O)N(C)N  19.9 ± 0.6